Calculated reactions, lowest barriers found (electronic energies, gas phase; products apart; closed-shell steps only; from a machine-learned potential, ±3 kJ/mol)

O=C(Cl)C1=C(O)CC[SiH]1Cl

| product | barrier (kJ/mol) | reaction energy (kJ/mol) |
|---|---|---|
| O=C1CC[SiH](Cl)/C1=C(/O)Cl | 36 | 33 |
| Cl.O=C=C1C(=O)CC[SiH]1Cl | 76 | 82 |
| OC1=CC[SiH](Cl)/C1=C(/O)Cl | 314 | 104 |


C/C(O)=C(\Br)CC(C)C

| product | barrier (kJ/mol) | reaction energy (kJ/mol) |
|---|---|---|
| CC(=O)C(Br)CC(C)C | 255 | -43 |
| C=C(Br)C(C)O.C=CC | 271 | 126 |
| C=C(Br)C(C)=O.CCC | 289 | 65 |
| Br.CC(O)=C=CC(C)C | 299 | 138 |
| C/C(Br)=C(\O)CC(C)C | 345 | 4 |
| C=C=C(Br)CC(C)C.O | 352 | 133 |